O=C=NCC(F)F with 7 partners: lowest calculated barriers found (gas phase, no zero-point energy; relative to separate molecules; from a machine-learned potential, ±3 kJ/mol)

- hydrogen cyanide → N=CC(=O)/N=C\C(F)F (barrier 199 kJ/mol, reaction energy 46 kJ/mol)
- N,N-dimethylvinylamine → CN(C)CCC(=O)/N=C/C(F)F (barrier 138 kJ/mol, reaction energy -29 kJ/mol)
- borane → BO/C=N/CC(F)F (barrier 14 kJ/mol, reaction energy -171 kJ/mol)
- methylborane → CBO/C=N/CC(F)F (barrier 27 kJ/mol, reaction energy -174 kJ/mol)
- performic acid → O=COO/C(O)=N\CC(F)F (barrier 128 kJ/mol, reaction energy 20 kJ/mol)
- hydrogen bromide → O=C(Br)NCC(F)F (barrier 86 kJ/mol, reaction energy -71 kJ/mol)
- cyclopentadiene → O=C(/N=C\C(F)F)C1CC=CC1 (barrier 154 kJ/mol, reaction energy -15 kJ/mol)